Calculated reactions (electronic energies, gas phase; relative to separate molecules; machine-learned potential, ±0.8 kcal/mol)

reactant: C=C=C(Br)PS.FC1=NOCN1
product: C=C=C(Br)PSC1(F)NCON1
barrier: 23.0 kcal/mol

reactant: C=C=C(Br)PS.FC1=NOCN1
product: C=CC(Br)(PS)N1OCN=C1F
barrier: 28.2 kcal/mol

reactant: C=C=C(Br)PS.FC1=NOCN1
product: C=C(/C(Br)=P/S)N1OCNC1F
barrier: 30.7 kcal/mol

reactant: C=C=C(Br)PS.FC1=NOCN1
product: C=C(C(Br)PS)N1OCN=C1F
barrier: 33.4 kcal/mol

reactant: C=C=C(Br)PS.FC1=NOCN1
product: C#C[C@](Br)(PS)[C@]1(F)NCON1
barrier: 38.1 kcal/mol